Computed reactions and their energies (gas phase, electronic energies; products apart; ±2 kJ/mol)

Reactions of C=C(O)/C(Cl)=C\CN
* C/C(O)=C(Cl)\C=C\N, ΔE = -57 kJ/mol  ([1,5] hydrogen shift)
* NCC1CC(O)=C1Cl, ΔE = 9 kJ/mol  (ring closure (ring of 4))
* C/C(O)=C(/Cl)C1CN1, ΔE = 22 kJ/mol
* CC1(O)NCC=C1Cl, ΔE = -75 kJ/mol
* C=C(O)C#CCN.Cl, ΔE = 115 kJ/mol  (loss of hydrogen chloride)
* NC1CCC(O)=C1Cl, ΔE = -93 kJ/mol
* C#C/C(Cl)=C\CN.O, ΔE = 120 kJ/mol  (loss of water)